Isomers by computed energy, kcal/mol (gas phase, no zero-point energy; best shapes found; ±0.6 kcal/mol)

C/C=C1/CCSCO1  0.0
C/C=C1\CCSCO1  1.5
C/C=C\C1CSCO1  4.7
CC=C=CCSCO  24.9

C/C=C/CC(C)N=C(C)C  0.0
C=CC(C)C(C)(C)/N=C/C  3.8
C=CNC(C)(C)C(C)C=C  8.3